Lowest calculated barriers found (gas phase, electronic energies; products apart; from a machine-learned potential, ±3 kJ/mol)

# NC1=C[C@@H]2C[C@H]1N(O)C2
  C=NO.NC1=CCC=C1   barrier 160 kJ/mol, ΔE = 58 kJ/mol  (retro-[4+2] cycloaddition)
  [NH2+]=C1C[C@@H]2C[C@H]1N([O-])C2   barrier 183 kJ/mol, ΔE = 59 kJ/mol  ([1,5] hydrogen shift)
  NC1=CCC(/C=N/O)C1   barrier 243 kJ/mol, ΔE = -42 kJ/mol
  NC1=C[C@H]2C=N[C@@H]1C2.O   barrier 257 kJ/mol, ΔE = -82 kJ/mol  (loss of water)
  NC1=CC2CN=C1C2.O   barrier 350 kJ/mol, ΔE = 171 kJ/mol  (loss of water)
  C[C@@H]1C=C(N)[C@H](N=O)C1   barrier 408 kJ/mol, ΔE = 11 kJ/mol
  N=C=CC1CCN(O)C1   barrier 427 kJ/mol, ΔE = 63 kJ/mol